Computed reactions, easiest found (gas phase, no zero-point energy; products apart; closed-shell steps only)

# COC(C/C=C/N)=C(C)C
- CO[C@]1(C(C)C)C[C@H]1C=N: ΔE 6.2 ± 0.7 kcal/mol, barrier 57.1 ± 0.7 kcal/mol
- COC(CCC=N)=C(C)C: ΔE -2.0 ± 0.7 kcal/mol, barrier 67.6 ± 0.7 kcal/mol

# NNC1=COCC1
- N/N=C1\CCOC1: ΔE -10.2 ± 0.5 kcal/mol, barrier 67.8 ± 0.5 kcal/mol
- NNC1=C[OH+]C[CH-]1: ΔE 72.0 ± 0.5 kcal/mol, barrier 80.2 ± 0.5 kcal/mol
- C=[O+][CH-]/C(C)=N\N: ΔE 49.0 ± 2.1 kcal/mol, barrier 101.0 ± 0.5 kcal/mol

# CCC1=C(CC)PC1
- C=C(CC)C(=P)CC: ΔE 4.5 ± 0.6 kcal/mol, barrier 27.7 ± 0.6 kcal/mol
- CC[C@H]1P2C[C@]12CC: ΔE 0.9 ± 0.6 kcal/mol, barrier 52.8 ± 2.1 kcal/mol
- CCC1=PCC1CC: ΔE -0.2 ± 0.6 kcal/mol, barrier 59.3 ± 0.6 kcal/mol
- CC=C=C(CC)CP: ΔE 18.5 ± 0.6 kcal/mol, barrier 70.2 ± 2.1 kcal/mol
- CCC1CPC12CC2: ΔE 10.6 ± 0.6 kcal/mol, barrier 87.4 ± 2.1 kcal/mol

# F[C@]1(C(Cl)=C=S)O[C@@H]1S
- F.O=C(C=S)C(Cl)=C=S: ΔE -10.6 ± 0.6 kcal/mol, barrier 27.7 ± 0.7 kcal/mol
- OC(F)(C=S)C(Cl)=C=S: ΔE -15.9 ± 0.6 kcal/mol, barrier 30.4 ± 0.6 kcal/mol
- O=C(F)C(S)C(Cl)=C=S: ΔE -32.3 ± 0.6 kcal/mol, barrier 32.4 ± 0.7 kcal/mol
- FC1=C(Cl)C(=S)OC1S: ΔE -35.6 ± 0.6 kcal/mol, barrier 32.5 ± 0.7 kcal/mol
- O=C(S)/C(F)=C(/Cl)C=S: ΔE -31.2 ± 0.7 kcal/mol, barrier 39.4 ± 0.7 kcal/mol
- O=CC(F)(S)C(Cl)=C=S: ΔE -12.6 ± 0.6 kcal/mol, barrier 40.1 ± 0.7 kcal/mol
- FC1=C(Cl)C(=S)C(S)O1: ΔE -34.4 ± 0.6 kcal/mol, barrier 41.5 ± 0.6 kcal/mol

# C=C1CC(CC)=C1C
- C=C=C(C)C(=C)CC: ΔE 6.4 ± 0.3 kcal/mol, barrier 42.5 ± 0.3 kcal/mol
- C/C=C1\CC(C)=C1C: ΔE -2.3 ± 0.3 kcal/mol, barrier 72.2 ± 0.3 kcal/mol
- CC1=C(C)C2(CC2)C1: ΔE 9.3 ± 0.3 kcal/mol, barrier 83.6 ± 0.3 kcal/mol
- CCC1=C(C)C(C)=C1: ΔE 32.9 ± 0.3 kcal/mol, barrier 86.6 ± 0.3 kcal/mol

# CCSNC(=O)ON
- CCS/N=C(/O)ON: ΔE 20.1 ± 0.6 kcal/mol, barrier 51.8 ± 0.6 kcal/mol
- CCSN=C=O.NO: ΔE 24.3 ± 0.6 kcal/mol, barrier 55.4 ± 0.6 kcal/mol
- CCSOC(=N)ON: ΔE 25.8 ± 0.6 kcal/mol, barrier 60.8 ± 0.6 kcal/mol
- CCSNC1(O)NO1: ΔE 28.2 ± 0.6 kcal/mol, barrier 62.8 ± 0.6 kcal/mol
- CC=S.NOC(N)=O: ΔE 9.4 ± 0.6 kcal/mol, barrier 71.9 ± 0.6 kcal/mol

# C=C(O)[C@](N)(Br)[C@@H](C)S
- C/C(O)=C(/N)Br.CC=S: ΔE 22.2 ± 0.6 kcal/mol, barrier 38.0 ± 0.6 kcal/mol
- C[C@H]1S[C@@](C)(O)[C@]1(N)Br: ΔE -8.7 ± 0.6 kcal/mol, barrier 43.7 ± 0.6 kcal/mol
- C[C@@H](S)C(=N)[C@](C)(O)Br: ΔE -1.4 ± 0.6 kcal/mol, barrier 57.0 ± 0.6 kcal/mol
- CC(=O)[C@](N)(Br)[C@@H](C)S: ΔE -14.1 ± 0.6 kcal/mol, barrier 57.7 ± 0.6 kcal/mol
- C/C(O)=C(/N)Br.C=CS: ΔE 25.0 ± 0.6 kcal/mol, barrier 60.8 ± 0.6 kcal/mol

# C[C@H]1OC[C@]1(C)CF
- C=CC(C)(CO)CF: ΔE -4.7 ± 0.6 kcal/mol, barrier 63.3 ± 0.6 kcal/mol
- C=C(C)CF.CC=O: ΔE 5.5 ± 0.6 kcal/mol, barrier 64.3 ± 0.6 kcal/mol
- C/C=C(\C)CF.C=O: ΔE 12.4 ± 0.6 kcal/mol, barrier 64.9 ± 0.6 kcal/mol
- C[C@H]1OCC[C@]1(C)F: ΔE -22.3 ± 0.6 kcal/mol, barrier 77.1 ± 0.6 kcal/mol
- C=C(C)COC(C)F: ΔE -9.4 ± 0.6 kcal/mol, barrier 78.7 ± 0.6 kcal/mol